Isomers, calculated energies in eV (electronic energies, gas phase; best shapes found; from a machine-learned potential)

NCC(CC(N)=O)c1ccc(N)cc1 < N=C(O)CC(CN)c1ccc(N)cc1 < N=C1C=CC(C(CN)CC(N)=O)=CC1
0.00, 0.55 ± 0.04, 1.12 ± 0.04

CC/C=C/C(=O)OO < C/C=C\C=C(/O)OO < CCC=C=C(O)OO
0.00, 1.13 ± 0.01, 2.04 ± 0.01